[R]CC(O)(Br)C#N: computed barriers for 5 substituents R (gas phase, no zero-point energy; closed-shell steps only; lowest routes found; machine-learned potential, ±0.6 kcal/mol)

R = silyl: N#CC(O)(Br)C[SiH3] → O=C(Br)C[SiH3].[C-]#[NH+]

barrier, kcal/mol
N#CC(O)(Br)C[SiH3] → O=C(Br)C[SiH3].[C-]#[NH+]: 59.1
N#CC(O)(Br)CCCO → O=C(Br)CCCO.[C-]#[NH+]: 64.9
CC(O)(Br)C#N → CC(=O)Br.[C-]#[NH+]: 65.0
CC(C)(C)CC(O)(Br)C#N → CC(C)(C)CC(=O)Br.[C-]#[NH+]: 65.5
CC(=O)CC(O)(Br)C#N → CC(=O)CC(=O)Br.[C-]#[NH+]: 73.0